Loss of methanethiol, calculated barrier and reaction energy (electronic energies, gas phase; products apart; closed-shell steps only; ±0.6 kcal/mol)

barrier, reaction energy in kcal/mol
CSC1(O)OCO1>>CS.O=C1OCO1  36.5  -7.2
CC[C@@H]([C@@H](C)O)[C@@H](C)SC>>C=C[C@@H](CC)[C@@H](C)O.CS  69.8  22.0
C#CC(C)(NNC)SC>>C#C/C(C)=N\NC.CS  72.9  6.0
CNC(CS)(CCl)OC>>C/N=C(/CCl)OC.CS  77.5  14.3